Calculated reaction energies (gas phase, electronic energies; products apart; from a machine-learned potential, ±0.016 eV)

# [O-][N+]#CCO
1. C=O.[C-]#[N+]O; ΔE 1.48 eV
2. O=N/C=C\O; ΔE -0.22 eV
3. OC=C=NO; ΔE 0.35 eV
4. C#[N+][O-].C=O; ΔE 0.84 eV
5. [C-]#[N+]OCO; ΔE 0.67 eV